Loss of ethylene, calculated (gas phase, no zero-point energy; products apart; closed-shell steps only; ±0.6 kcal/mol)

(barrier, reaction energy; kcal/mol)
- C=CCC(C#N)C=O → C=C.C=C(C#N)C=O: 63.1, +23.0
- CC[SiH]1OCC(=O)C(=S)N1C → C=C.CN1[SiH2]OCC(=O)C1=S: 78.0, +36.3
- CCSCOC#N → C=C.N#COCS: 73.2, +25.7
- C=C=CC(C#N)CC → C=C.C=C=CC=C=N: 68.6, +50.2
- CCC1CN=C1F → C=C.FC1=CCN1: 66.1, +41.3
- CCN(N)C1=NC1 → C=C.N/N=C1/CN1: 59.0, +24.9
- C=CP/C(Br)=C\O → C=C.O=CC(=P)Br: 47.8, +21.5
- C=CC(C)(CC)OCCl → C/C=C(/C)OCCl.C=C: 61.5, +27.3
- C=C(S)C(N)(CC)SC → C=C.CS/C(N)=C(/C)S: 64.9, +23.3
- CCC(Cl)/C(F)=C\N → C=C.NC/C(F)=C/Cl: 65.3, +31.1
- CCNCCS → C=C.NCCS: 72.9, +20.9
- CCO/C=C/N → C=C.NCC=O: 49.4, +9.9